Calculated reactions, lowest barriers found (gas phase, electronic energies; relative to the pair in contact; products in contact; machine-learned potential, ±3 kJ/mol)

Start: C1=C(c2ccco2)C1.[CH2-]C#N
→ CC#N.[C-]1=C(c2ccco2)C1: activation energy 30 kJ/mol; ΔE = -10 kJ/mol  (hydrogen transfer between molecules)
→ N#CCC/C=[C-]/c1ccco1: activation energy 98 kJ/mol; ΔE = -168 kJ/mol
→ C1=C[C-]1c1ccco1.CC#N: activation energy 120 kJ/mol; ΔE = 105 kJ/mol  (hydrogen transfer between molecules)
→ C=C/[C-]=C1\OC=CC1CC#N: activation energy 151 kJ/mol; ΔE = -103 kJ/mol

* * *

Start: C=[NH2+].COC1=CC1
→ C=N.C[O+]=C1CC1: activation energy 13 kJ/mol; ΔE = -24 kJ/mol  (hydrogen transfer between molecules)

* * *

Start: C=C(C)C1=CC1.[CH2-]C#N
→ [CH2-]/C(C)=C1\CC1CC#N: activation energy 31 kJ/mol; ΔE = -108 kJ/mol  (addition)
→ C[C-](CCC#N)C1=CC1: activation energy 42 kJ/mol; ΔE = -53 kJ/mol  (addition)
→ C=C(C)C1=[C-]C1.CC#N: activation energy 43 kJ/mol; ΔE = 10 kJ/mol  (hydrogen transfer between molecules)
→ C=C([CH2-])C1=CC1.CC#N: activation energy 76 kJ/mol; ΔE = 33 kJ/mol  (hydrogen transfer between molecules)
→ C=C(C)/[C-]=C/CCC#N: activation energy 147 kJ/mol; ΔE = -135 kJ/mol
→ C=C(C)[C-]1C=C1.CC#N: activation energy 154 kJ/mol; ΔE = 138 kJ/mol  (hydrogen transfer between molecules)
→ [CH-]=C(CCC#N)C(=C)C: activation energy 175 kJ/mol; ΔE = -114 kJ/mol